Easiest reactions found, calculated (gas phase, electronic energies; reactants and products apart; from a machine-learned potential, ±0.6 kcal/mol)

From CC(=O)F.CNC

| product | barrier (kcal/mol) | reaction energy (kcal/mol) |
|---|---|---|
| CC(=O)N(C)C.F | 14 | -10 |
| CN(C)C(C)(O)F | 26 | -8 |
| CNCC(C)=O.F | 65 | 2 |
| C.CN(C)C(=O)F | 68 | -13 |
| CNCC(C)(O)F | 76 | -11 |

---

From CC(=O)OCC(=O)F.CNC

| product | barrier (kcal/mol) | reaction energy (kcal/mol) |
|---|---|---|
| CC(=O)OCC(O)(F)N(C)C | 25 | -8 |
| CC(=O)N(C)C.O=C(F)CO | 27 | -4 |
| CN(C)C(C)(O)OCC(=O)F | 35 | -2 |
| CF.CNC(=O)COC(C)=O | 65 | -7 |

---

From CN(C)CC(=O)F.CNC

| product | barrier (kcal/mol) | reaction energy (kcal/mol) |
|---|---|---|
| CN(C)CC(=O)N(C)C.F | 16 | -12 |
| CN(C)CC(O)(F)N(C)C | 27 | -10 |
| CN(C)C=C=O.CNC.F | 29 | 36 |

---

From CBC.O=CCC(=O)F

| product | barrier (kcal/mol) | reaction energy (kcal/mol) |
|---|---|---|
| CB(C)OC(F)CC=O | 8 | -45 |
| CB(C)F.O=CCC=O | 16 | -37 |
| CB(C)OC1(F)CCO1 | 17 | -39 |
| C=C(F)OB(C)C.C=O | 20 | -11 |
| C.CBC(C=O)C(=O)F | 35 | -5 |
| CB(C)O/C(F)=C\CO | 38 | -32 |

---

From CBC.COCC(=O)F

| product | barrier (kcal/mol) | reaction energy (kcal/mol) |
|---|---|---|
| COCC(F)OB(C)C | 9 | -45 |
| CB(C)F.COCC=O | 14 | -37 |
| CB(C)COCC(=O)F.[H][H] | 37 | 3 |

---

From C=C(C)CC(=O)F.CBC

| product | barrier (kcal/mol) | reaction energy (kcal/mol) |
|---|---|---|
| C=C(C)CC(F)OB(C)C | 8 | -44 |
| C=C1CC(F)([OH+][BH-](C)C)C1 | 76 | 19 |